Calculated reaction energies (gas phase, no zero-point energy; products apart; closed-shell steps only; machine-learned potential, ±0.6 kcal/mol)

reaction, reaction energy (kcal/mol)
C=C=N[SiH]1COPC=N1>>C1=N[SiH]2COP(C=N2)C1  -14.9
C=C=N[SiH]1COPC=N1>>C=C=NC[SiH]1N=CPO1  -15.5
C=C=N[SiH]1COPC=N1>>C=C=N[SiH]1COP2CN12  -7.6
C=C=N[SiH]1COPC=N1>>C=C=N[Si]1(C)N=CPO1  -54.8
C=C=N[SiH]1COPC=N1>>C#CN[SiH]1COPC=N1  16.3
CO[C@@H]1SC=C[C@H]1O>>COC(O)/C=C\C=S  11.9
CO[C@@H]1SC=C[C@H]1O>>COc1cccs1.O  -4.5
CO[C@@H]1SC=C[C@H]1O>>COC/C(O)=C\C=S  8.3
CO[C@@H]1SC=C[C@H]1O>>CO/C=C(/O)CC=S  18.4
CO[C@@H]1SC=C[C@H]1O>>CO[C@@H]1SC[C@H]2O[C@@H]12  11.7
CC(CS)/C(=C\F)CCl>>C/C=C(/CF)CCl.C=S  27.2
CC(CS)/C(=C\F)CCl>>C[C@@H]1CS[C@@]1(CF)CCl  -5.8
CC(CS)/C(=C\F)CCl>>C[C@@H]1CS[C@H](F)[C@@H]1CCl  -21.4
CC(CS)/C(=C\F)CCl>>C[C@@H]1[C@@H](S)[C@@]1(CF)CCl  3.6